Calculated relative energies of isomers, kJ/mol (electronic energies, gas phase; best shapes found; machine-learned potential)

CC(=O)C(=O)C(C)(C)CF < CO/C(C(C)=O)=C(/C)CF < COC(/C(C)=C/F)=C(\C)O < C=C(O)/C(OC)=C(\C)CF
0, 95 ± 3, 126 ± 3, 142 ± 3

---

CC1CC(=O)OC1=O < COC1C=CC(=O)O1 < COC1=CCC(=O)O1 < COC(=O)CC=C=O < CO/C(O)=C/C=C=O < CO[C@@]12C[C@@H]1C(=O)O2
0, 132 ± 1, 138 ± 1, 149 ± 1, 246 ± 1, 276 ± 1

---

O=C=COB(O)O < O=CC(=O)B(O)O < O=C=C(O)B(O)O < O=C1B(O)OC1O < OB1O[C@@]12O[C@H]2O < OB(O)[C@]12O[C@H]1O2
0, 45 ± 2, 67 ± 2, 127 ± 2, 267 ± 2, 335 ± 2

---

CP(C)C1=CC=NC1=O < CP(C)C(=C=O)CC#N < CP(C)C1=CC(=N)C1=O < CP(C)/N=C1/CC1=C=O
0, 1 ± 3, 69 ± 3, 167 ± 3

---

CC(S)C(=O)CC(=N)N=N < C[C@@H]1S[C@@]1(O)CC(=N)N=N < CC(=S)C(O)CC(=N)N=N
0, 23 ± 3, 25 ± 3

---

O=C1OB(O)CC1CF < C=C(CB(O)O)C(=O)F < OB1CC(CF)=C(O)O1 < O=C/C(=C\B(O)O)CF < O=C=C(CF)CB(O)O < O=C1[C@@H](B(O)O)[C@H]1CF
0, 7 ± 3, 92 ± 3, 93 ± 3, 111 ± 3, 187 ± 3

---

O=C1CCOCC1=O < CC1OCC(=O)C1=O < C=CC(=O)C(=O)CO < C=CC(=O)/C(O)=C\O
0, 1 ± 1, 14 ± 1, 16 ± 1

---

CC1=CCC(/C=C\O)=N1 < CC1=CCC(/C=C/O)=N1 < C=C1CCC(/C=C/O)=N1 < CC1=NC(=C=CO)CC1 < C=C1CCC(=C=CO)N1 < CC/C(C)=N\C#CC=O < CC1=[NH+]C(=C=C[O-])CC1
0, 39 ± 3, 46 ± 3, 123 ± 3, 144 ± 3, 179 ± 3, 244 ± 3

---

CP1CC(=O)C(P(C)C)C1 < CP(C)CC(=C=O)P(C)C < C/P=C(/CP(C)C)C(C)=O
0, 78 ± 3, 90 ± 3

---

NC(=S)S/C(S)=C/CCS < NC1(S)SC(=CCCS)S1 < N=C(S)S/C(S)=C/CCS
0, 46 ± 3, 53 ± 3